[1,3] shift of a group: 4 computed examples (gas phase, no zero-point energy; closed-shell steps only)

(barrier, reaction energy; kcal/mol)
S=C/C(Br)=C\Cl | ClC=C=CSBr | 54.6 ± 2.1 | +10.8 ± 0.5
CCCC(=C=S)SCC | CCCC(=S)C(=S)CC | 68.4 ± 2.1 | -7.0 ± 0.6
NOCSC=O | NOCOC=S | 41.7 ± 0.5 | +8.8 ± 0.4
CBC/C=C/C | C=CC(C)BC | 7.4 ± 0.4 | +2.8 ± 0.4